Calculated relative energies of isomers, eV (electronic energies, gas phase; best shapes found; machine-learned potential)

CN(/C=C/SO)CF < CN(CF)CC=S=O < CN(CF)C1CS1=O < CN(/[C-]=C/[SH+]O)CF
0.00, 0.19 ± 0.03, 0.43 ± 0.03, 2.63 ± 0.02

---

CCC/C(CF)=N\C(C)=O < C=C(CF)/N=C(/C)OCC < C=C(CF)NC(=C)OCC
0.00, 0.93 ± 0.03, 1.35 ± 0.03

---

CC1=CC(Br)C(=O)N1C < CNc1oc(C)cc1Br < CNC(=O)C=C=C(C)Br < CC#CC(Br)C(=O)NC < CC#C/C(Br)=C(/O)NC
0.00, 0.78 ± 0.03, 1.21 ± 0.03, 1.33 ± 0.03, 2.02 ± 0.03

---

CC(=N)CCl < C/N=C/CCl < NC/C=C\Cl < NC/C=C/Cl < ClC1CNC1 < ClCC1CN1 < C=CCNCl < [CH2-]/[NH+]=C/CCl < ClC[C-]1C[NH2+]1
0.00, 0.42 ± 0.02, 0.49 ± 0.02, 0.50 ± 0.02, 0.85 ± 0.02, 0.88 ± 0.02, 1.58 ± 0.02, 1.75 ± 0.02, 2.72 ± 0.02

---

C[C@@H](F)[C@@]1(N=S)COP(O)C1 < CC(F)C1(C=O)CP(O)[NH+]1[S-] < C[C@@H](F)[C@@]1(C=O)CPOSN1 < C[C@@H](F)[C@@](C=O)(CPO)N=S
0.00, 0.30 ± 0.09, 0.46 ± 0.09, 1.36 ± 0.09

---

NC/C=C\O < C/N=C/CO < NC/C=C/O < OC1CCN1 < C=NCCO < OCC1CN1 < OC1CNC1 < NCC1CO1 < CNC1CO1 < [CH2-]/[NH+]=C\CO
0.00, 0.19 ± 0.02, 0.21 ± 0.02, 0.36 ± 0.02, 0.37 ± 0.02, 0.71 ± 0.02, 0.73 ± 0.02, 0.78 ± 0.02, 0.91 ± 0.02, 1.65 ± 0.02

---

C[C@@H]1O[C@H]2N[C@]1(Br)SC2=O < C[C@@H]1O[C@H](C(=O)S)N=C1Br < C=C[C@]1(Br)N[C@H](O)C(=O)S1 < C[C@@H]1O[C@H]2N3[C@@]2(O)S[C@]13Br < CC1OC2N[C-]1[S+](Br)C2=O < C[C@@H]1OC2=C(O)S[C@@]1(Br)N2
0.00, 0.15 ± 0.03, 0.25 ± 0.03, 1.63 ± 0.03, 2.61 ± 0.09, 2.86 ± 0.03

---

CSC(C)=N < CSCC=N < C/N=C/SC < CS/C=C/N < C=NCSC < CNCC=S < CSC1CN1 < [CH2-]/[NH+]=C/SC < [CH2-]/[S+]=C/CN
0.00, 0.36 ± 0.02, 0.41 ± 0.02, 0.43 ± 0.02, 0.77 ± 0.02, 0.90 ± 0.02, 1.10 ± 0.02, 1.91 ± 0.02, 2.13 ± 0.02

---

N=CCC(N)=O < C/N=C/C(N)=O < C=NCC(N)=O < NC(=O)C1CN1 < C=N/C=C(/N)O < C=[NH+]/C=C(/N)[O-] < N=C(O)C1CN1 < C=[NH+]/C=C(\N)[O-] < N=C1OC1CN < N[C@@]1(O)[C@H]2CN21 ≈ N[C@@]1(O)[C@@H]2CN21 < N/C(O)=C1/CN1 < N[C@]1(O)[C@@H]2N[C@@H]21
0.00, 0.20 ± 0.02, 0.35 ± 0.02, 0.66 ± 0.02, 1.00 ± 0.02, 1.10 ± 0.02, 1.22 ± 0.02, 1.43 ± 0.02, 1.96 ± 0.02, 2.37 ± 0.02, 2.37 ± 0.02, 2.39 ± 0.02, 3.07 ± 0.02

---

C1=CNCNC1 < C=C1CNCN1 < C#CCNCN < NC[NH+]1C=[C-]C1
0.00, 0.09 ± 0.02, 1.37 ± 0.02, 3.73 ± 0.02